[1,5] hydrogen shift: 6 computed examples (gas phase, electronic energies; closed-shell steps only; machine-learned potential)

barrier, reaction energy in kcal/mol
CCC1=C(OC)N=NC1>>CCC1C=NN=C1OC  25.7 ± 0.6  -10.1 ± 0.6
C#C/C=C(\C[SiH3])C(C)=S>>C=C=C/C(=C/[SiH3])C(C)=S  52.1 ± 0.6  4.5 ± 0.6
C=C=C(CS)C(=O)Cl>>C#C/C(CS)=C(\O)Cl  52.9 ± 0.6  17.1 ± 0.6
O=C(S)/C=C(/O)S>>OC(=S)/C=C(\O)S  1.5 ± 0.5  -5.3 ± 0.5
C=N/C(=C\O)C(=C)[SiH3]>>C=C([SiH2-])/C(C=[OH+])=N\C  47.5 ± 2.1  39.8 ± 2.1
CC(C)=C(Br)C1=CC(=O)C1>>CC(C)=C(Br)C1=CC(O)=C1  90.8 ± 0.7  46.7 ± 0.7